Computed reactant, transition state and product (electronic energies, gas phase; from a machine-learned potential, ±0.5 kcal/mol)

CC(BC=N)PO → C=C[BH-](C=N)[PH2]=[OH+]

Start (Å)
C -1.791 -1.031 -0.552
C -0.492 -0.232 -0.366
B 0.029 -0.184 1.092
C 0.714 1.106 1.662
N 0.253 2.245 1.280
P 0.795 -1.132 -1.348
O 1.980 0.021 -1.420
H -2.615 -0.544 -0.031
H -1.695 -2.041 -0.154
H -2.066 -1.105 -1.605
H -0.576 0.774 -0.784
H -0.076 -1.143 1.797
H 1.503 1.046 2.419
H 0.712 3.010 1.777
H 0.165 -0.871 -2.589
H 2.838 -0.392 -1.322

Saddle point (Å), 34.2 kcal/mol above the start
C -1.938 -1.071 -0.416
C -1.319 0.025 0.204
B 0.027 -0.194 0.933
C 0.850 1.108 1.347
N 0.849 2.150 0.597
P 0.556 -0.688 -1.005
O 2.087 -0.484 -1.528
H -2.780 -0.928 -1.084
H -1.920 -2.021 0.110
H -0.833 -1.524 -1.218
H -1.583 1.019 -0.143
H 0.168 -1.201 1.569
H 1.412 1.112 2.290
H 1.396 2.904 1.013
H -0.004 0.305 -1.816
H 2.716 -0.985 -1.000

Product (Å), -8.4 kcal/mol from the start
C -2.562 -0.864 0.507
C -1.579 0.024 0.314
B -0.025 -0.328 0.338
C 0.929 0.712 1.103
N 2.069 1.110 0.652
P 0.589 -0.377 -1.500
O 2.106 0.005 -1.674
H -3.608 -0.588 0.470
H -2.338 -1.903 0.721
H 0.425 -1.613 -2.132
H -1.890 1.048 0.106
H 0.197 -1.443 0.756
H 0.607 1.070 2.088
H 2.565 1.732 1.284
H -0.153 0.438 -2.369
H 2.348 0.505 -0.807

Bond lengths, start to saddle to product (Å; atoms in order): C1-H10 1.09, 1.44, 4.06; C2-P6 1.85, 2.34, 2.86; B3-P6 2.73, 2.07, 1.94; P6-H10 2.87, 1.64, 1.40